Easiest reactions found, calculated (electronic energies, gas phase; products apart; closed-shell steps only)

From C#CCCC(=N)OCC(F)F

| product | barrier (kcal/mol) | reaction energy (kcal/mol) | kind |
|---|---|---|---|
| C#CCCC(N)=O.C=C(F)F | 64.2 ± 0.8 | +6.5 ± 0.8 |  |
| C#CCCC#N.OCC(F)F | 69.3 ± 0.8 | +11.0 ± 0.8 |  |
| C#CCCC(=N)O/C=C/F.F | 75.7 ± 0.8 | +25.3 ± 0.8 | loss of hydrogen fluoride |
| C=C1CCC(OCC(F)F)=N1 | 82.8 ± 2.2 | -29.6 ± 0.8 |  |
| C=C1CC1C(=N)OCC(F)F | 99.1 ± 0.8 | +4.6 ± 0.8 |  |

* * *

From CS(=O)(=O)COC(=N)CC1CCC1

| product | barrier (kcal/mol) | reaction energy (kcal/mol) | kind |
|---|---|---|---|
| C=S1(=O)COC(N)(CC2CCC2)O1 | 56.9 ± 0.9 | +43.9 ± 0.9 |  |
| C=S(=O)(O)COC(=N)CC1CCC1 | 66.4 ± 0.9 | +47.9 ± 0.9 | [1,3] hydrogen shift |

* * *

From CC(C)CC(=N)OCC=O

| product | barrier (kcal/mol) | reaction energy (kcal/mol) | kind |
|---|---|---|---|
| CC(C)CC(=N)O/C=C/O | 70.8 ± 0.7 | +10.6 ± 0.7 | [1,3] hydrogen shift |
| CC(C)/C=C(/N)OCC=O | 73.1 ± 0.7 | +14.9 ± 0.7 | [1,3] hydrogen shift |
| C=C=O.CC(C)CC(N)=O | 76.3 ± 0.7 | -1.8 ± 0.7 | loss of ketene |
| CC(C)CC#N.O=CCO | 84.2 ± 0.7 | +7.4 ± 0.7 |  |
| CC(C)C.N#COCC=O | 109.1 ± 0.7 | +30.9 ± 0.7 |  |

* * *

From N#CCOC(=N)COc1ccccc1

| product | barrier (kcal/mol) | reaction energy (kcal/mol) | kind |
|---|---|---|---|
| C=C(NC1C=CC=CC1=O)OCC#N | 54.2 ± 1.0 | +26.3 ± 1.0 | [3,3] sigmatropic shift |
| COc1ccccc1.N#CCOC#N | 121.3 ± 1.0 | +34.0 ± 1.0 |  |

* * *

From N#CCCOC(=N)CC(N)=O

| product | barrier (kcal/mol) | reaction energy (kcal/mol) | kind |
|---|---|---|---|
| N#CCCOC(=N)CC(=N)O | 51.0 ± 0.8 | +13.4 ± 0.8 | [1,3] hydrogen shift |
| N#CCC(N)=O.N#CCCO | 66.3 ± 0.8 | +12.0 ± 0.8 |  |
| N#CCCOC(=N)/C=C(/N)O | 66.6 ± 0.8 | +9.5 ± 0.8 | [1,3] hydrogen shift |
| CC(=N)OCCC#N.N=C=O | 88.2 ± 0.8 | +14.3 ± 0.8 | loss of isocyanic acid |

* * *

From N=C(CCCl)OCF

| product | barrier (kcal/mol) | reaction energy (kcal/mol) | kind |
|---|---|---|---|
| N#CCCCl.OCF | 60.5 ± 0.6 | +11.3 ± 0.6 |  |
| C=O.N=C(F)CCCl | 62.5 ± 0.6 | +18.1 ± 0.6 | loss of formaldehyde |
| N/C(=C\CCl)OCF | 71.2 ± 0.6 | +6.9 ± 0.6 | [1,3] hydrogen shift |
| N=CCCCl.O=CF | 77.5 ± 0.6 | +8.6 ± 0.6 |  |
| N[C]CCCl.O=CF | 81.3 ± 0.6 | +43.5 ± 0.6 |  |
| CCCl.N#COCF | 108.2 ± 0.6 | +28.0 ± 0.6 |  |

* * *

From CC#CCOC(=N)CCN

| product | barrier (kcal/mol) | reaction energy (kcal/mol) | kind |
|---|---|---|---|
| C=C=C(C)NC(=O)CCN | 38.2 ± 0.7 | -19.0 ± 0.7 | [3,3] sigmatropic shift |
| C=C(N)OCC#CC.C=N | 50.5 ± 0.7 | +36.3 ± 0.7 |  |
| CC#CCO.N#CCCN | 64.4 ± 0.7 | +9.7 ± 0.7 |  |
| CC#CCO.N=C1CCN1 | 65.4 ± 0.7 | +25.4 ± 0.7 |  |
| CC#CCO.N=C=CCN | 82.5 ± 0.7 | +37.4 ± 0.7 |  |

* * *

From COC(=N)CCO

| product | barrier (kcal/mol) | reaction energy (kcal/mol) | kind |
|---|---|---|---|
| C=C(N)OC.C=O | 46.0 ± 0.5 | +31.6 ± 0.5 | loss of formaldehyde |
| COC1(N)CCO1 | 59.5 ± 0.5 | +15.1 ± 0.5 |  |
| CO.N#CCCO | 63.7 ± 0.5 | +13.6 ± 0.5 | loss of methanol |
| C=CC(=N)OC.O | 68.3 ± 0.5 | +12.6 ± 0.5 | loss of water |
| C=O.COC(C)=N | 95.5 ± 0.5 | +19.2 ± 0.5 | loss of formaldehyde |